Easiest reactions found, calculated (gas phase, electronic energies; products apart; ±0.7 kcal/mol)

**B[C@H]1OC[C@]1(C)O[SiH3]**
* CC1(O[SiH3])C=[O+][BH2-]C1, ΔE -34.7 kcal/mol, activation energy 47.8 kcal/mol
* BC1OC=C1C.O[SiH3], ΔE 15.7 kcal/mol, activation energy 71.6 kcal/mol


**CC(C)Oc1nsc(=S)o1**
* C=CC.O=c1[nH]sc(=S)o1, ΔE 17.5 kcal/mol, activation energy 42.0 kcal/mol
* CC(C)n1sc(=S)oc1=O, ΔE -8.8 kcal/mol, activation energy 52.9 kcal/mol
* C=CC.Oc1nsc(=S)o1, ΔE 21.0 kcal/mol, activation energy 58.5 kcal/mol